Computed reactant, transition state and product (electronic energies, gas phase; machine-learned potential, ±0.7 kcal/mol)

CCC(C)(O)/C(C)=N/CO → C=NC(=C)C(C)(O)CC.O (loss of water)

Reactant (Å):
C 2.323 -1.917 -0.817
C 0.889 -1.486 -0.553
C 0.768 -0.005 -0.154
C 1.543 0.316 1.122
O 1.294 0.786 -1.197
C -0.705 0.324 0.041
C -1.440 -0.318 1.184
N -1.212 1.145 -0.793
C -2.608 1.519 -0.645
O -2.843 2.276 0.524
H 2.920 -1.903 0.095
H 2.790 -1.255 -1.543
H 2.348 -2.933 -1.209
H 0.294 -1.618 -1.459
H 0.448 -2.117 0.220
H 2.608 0.220 0.921
H 1.348 1.344 1.426
H 1.281 -0.352 1.941
H 0.531 1.274 -1.548
H -1.665 0.431 1.940
H -0.860 -1.116 1.637
H -2.392 -0.727 0.847
H -2.895 2.083 -1.530
H -3.248 0.640 -0.567
H -2.371 3.107 0.428

Transition state (Å), 55 kcal/mol above it:
C 2.375 -1.906 -0.846
C 0.930 -1.516 -0.574
C 0.765 -0.048 -0.146
C 1.515 0.256 1.145
O 1.293 0.791 -1.155
C -0.732 0.210 0.008
C -1.439 -0.251 1.115
N -1.243 1.012 -0.942
C -2.544 1.354 -0.739
O -2.683 2.016 0.780
H 2.974 -1.890 0.064
H 2.823 -1.221 -1.563
H 2.425 -2.913 -1.255
H 0.335 -1.655 -1.480
H 0.497 -2.159 0.195
H 2.585 0.193 0.954
H 1.291 1.269 1.474
H 1.260 -0.441 1.940
H 0.517 1.211 -1.561
H -2.097 1.215 1.251
H -0.926 -0.841 1.859
H -2.497 -0.480 1.006
H -2.904 2.170 -1.354
H -3.286 0.563 -0.612
H -2.086 2.775 0.748

Product (Å), at 15 kcal/mol:
C 2.293 -1.694 -1.230
C 0.855 -1.341 -0.881
C 0.720 -0.138 0.065
C 1.468 -0.356 1.365
O 1.302 1.023 -0.530
C -0.757 0.142 0.279
C -1.417 0.043 1.436
N -1.368 0.646 -0.896
C -2.516 0.208 -1.222
O -2.423 3.112 1.267
H 2.832 -2.086 -0.370
H 2.822 -0.815 -1.594
H 2.317 -2.455 -2.009
H 0.306 -1.104 -1.796
H 0.352 -2.197 -0.423
H 2.532 -0.430 1.156
H 1.311 0.488 2.033
H 1.144 -1.272 1.857
H 0.676 1.326 -1.199
H -1.655 2.569 1.068
H -0.918 -0.279 2.337
H -2.458 0.326 1.508
H -3.008 0.624 -2.093
H -3.027 -0.574 -0.657
H -2.241 3.951 0.843

Bond lengths, start to saddle to product (Å; atoms in order): C7–H20 1.09, 1.61, 2.56; C9–O10 1.41, 1.66, 3.83; O10–H20 2.61, 1.10, 0.96


C/C(=C/CF)C(C)(S)S → CC(=S)/C(C)=C\CF.S (loss of hydrogen sulfide)

Reactant (Å):
C -1.324 0.829 1.526
C -0.365 0.474 0.420
C 0.109 1.462 -0.349
C 0.984 1.432 -1.565
F 1.038 2.717 -2.087
C -0.069 -1.005 0.219
C 1.273 -1.316 -0.440
S -1.333 -1.742 -0.895
S -0.101 -1.804 1.871
H -2.234 0.229 1.469
H -0.889 0.653 2.510
H -1.602 1.877 1.458
H -0.215 2.468 -0.111
H 2.008 1.133 -1.348
H 0.577 0.786 -2.344
H 2.073 -0.818 0.105
H 1.453 -2.389 -0.416
H 1.291 -1.005 -1.483
H -2.386 -1.509 -0.104
H 0.134 -3.033 1.399

Transition state (Å), 44 kcal/mol above it:
C -1.309 0.822 1.553
C -0.313 0.484 0.477
C 0.084 1.465 -0.356
C 1.002 1.462 -1.537
F 1.061 2.756 -2.034
C 0.174 -0.923 0.435
C 1.365 -1.271 -0.425
S -1.316 -2.118 -0.689
S 0.071 -1.873 1.910
H -2.171 0.153 1.516
H -0.872 0.699 2.541
H -1.658 1.844 1.436
H -0.336 2.449 -0.184
H 2.020 1.165 -1.290
H 0.631 0.829 -2.344
H 2.242 -0.796 0.020
H 1.528 -2.346 -0.389
H 1.266 -0.958 -1.460
H -2.310 -1.645 0.074
H -0.737 -2.754 0.580

Product (Å), at 6 kcal/mol:
C -1.008 0.904 1.954
C -0.141 0.484 0.798
C -0.037 1.314 -0.262
C 0.669 1.164 -1.574
F 0.313 2.243 -2.371
C 0.508 -0.836 0.884
C 1.648 -1.163 -0.038
S -1.700 -2.042 -1.832
S 0.007 -1.944 1.980
H -1.865 0.240 2.057
H -0.456 0.846 2.891
H -1.362 1.922 1.811
H -0.580 2.251 -0.207
H 1.753 1.184 -1.473
H 0.373 0.258 -2.103
H 2.377 -0.353 -0.060
H 2.133 -2.076 0.290
H 1.278 -1.318 -1.053
H -2.176 -0.991 -1.153
H -1.310 -2.649 -0.705

Bond lengths, start to saddle to product (Å; atoms in order): C6–S8 1.84, 2.22, 3.70; S9–H20 1.34, 1.79, 3.07; S8–H20 3.01, 1.53, 1.34


C=C=CCOC(CC)NC → C=CC=C.CCC(=O)NC (loss of butadiene)

Reactant (Å):
C -2.359 -3.290 -0.059
C -1.608 -2.608 0.766
C -0.876 -1.898 1.584
C -0.996 -0.402 1.710
O 0.213 0.250 1.369
C 0.428 0.338 -0.030
C -0.195 1.608 -0.596
C 0.438 2.881 -0.056
N 1.862 0.320 -0.199
C 2.273 0.202 -1.588
H -2.044 -3.474 -1.077
H -3.310 -3.694 0.260
H -0.130 -2.384 2.202
H -1.192 -0.129 2.746
H -1.829 -0.045 1.099
H -0.046 -0.533 -0.512
H -1.261 1.584 -0.355
H -0.134 1.576 -1.686
H 0.422 2.881 1.032
H -0.102 3.757 -0.411
H 1.477 2.964 -0.370
H 2.218 -0.459 0.339
H 1.741 -0.586 -2.139
H 3.338 -0.012 -1.626
H 2.107 1.145 -2.110

Transition state (Å), 37 kcal/mol above it:
C -1.489 -2.532 -0.701
C -1.006 -1.794 0.303
C -1.029 -1.679 1.685
C -0.990 -0.313 2.153
O 0.322 0.337 1.590
C 0.439 0.376 0.273
C -0.347 1.420 -0.482
C 0.236 2.817 -0.286
N 1.745 0.112 -0.147
C 1.933 -0.293 -1.527
H -1.113 -2.423 -1.709
H -2.284 -3.243 -0.530
H -0.612 -2.462 2.305
H -0.866 -0.183 3.220
H -1.777 0.334 1.769
H -0.310 -0.838 -0.095
H -1.378 1.382 -0.126
H -0.375 1.160 -1.541
H 0.256 3.075 0.771
H -0.359 3.561 -0.814
H 1.258 2.861 -0.662
H 2.192 -0.504 0.517
H 1.302 -1.146 -1.803
H 2.975 -0.564 -1.673
H 1.708 0.536 -2.196

Product (Å), at -33 kcal/mol:
C -1.322 -3.045 -0.467
C -1.022 -2.163 0.494
C -1.457 -2.288 1.877
C -1.156 -1.389 2.822
O 0.511 1.343 1.558
C 0.656 1.196 0.355
C -0.227 1.907 -0.644
C 0.376 3.264 -1.005
N 1.656 0.420 -0.143
C 1.856 0.056 -1.531
H -0.978 -2.914 -1.482
H -1.920 -3.921 -0.254
H -2.054 -3.160 2.122
H -1.500 -1.515 3.838
H -0.569 -0.508 2.593
H -0.416 -1.296 0.259
H -1.189 2.045 -0.157
H -0.380 1.306 -1.539
H 0.515 3.863 -0.107
H -0.278 3.809 -1.683
H 1.346 3.153 -1.490
H 2.206 -0.042 0.560
H 1.093 -0.637 -1.891
H 2.824 -0.428 -1.620
H 1.864 0.935 -2.171

Bond lengths, start to saddle to product (Å; atoms in order): C4–O5 1.42, 1.57, 3.44; C6–H16 1.10, 1.47, 2.71; C2–H16 2.89, 1.25, 1.08